Computed reactions and their energies (gas phase, electronic energies; relative to separate molecules; products apart, ions in contact; closed-shell steps only; machine-learned potential)

reaction, reaction energy (kJ/mol)
CC(O)(Cl)PCN >> CC(=O)PCN.Cl  43 ± 2
CC(O)(Cl)PCN >> C=C(O)PCN.Cl  101 ± 2
CC(O)(Cl)PCN >> C/C(O)=P/CN.Cl  47 ± 2
CC(O)(Cl)PCN >> C/C(Cl)=P\CN.O  84 ± 2
CC(O)(Cl)PCN >> C=N.CC(O)(P)Cl  119 ± 2
CNC(=S)N=O.O/C=C1/NC1O >> CN[C@](S)(N=O)[C@H](O)C1=N[C@H]1O  -40 ± 4
CC(=O)NNC(C(=O)O)[N+](=O)[O-] >> CC(=O)N/N=C/C(=O)O.O=NO  32 ± 4
CC(=O)NNC(C(=O)O)[N+](=O)[O-] >> CC(=O)N/[NH+]=C\C([O-])(O)[N+](=O)[O-]  122 ± 4
CC(=O)NNC(C(=O)O)[N+](=O)[O-] >> CC1=[NH+][N-]C(C(=O)O)O1.O=NO  176 ± 4
CC(=O)NNC(C(=O)O)[N+](=O)[O-] >> CC(=O)NN/C(C(=O)O)=[N+](\[O-])O  23 ± 4
CC(=O)NNC(C(=O)O)[N+](=O)[O-] >> CC(=O)ON=O.N=[NH+]/C=C(/[O-])O  113 ± 4
CC(=O)NNC(C(=O)O)[N+](=O)[O-] >> CC(=O)NN/C=[N+](\[O-])OC(=O)O  51 ± 4
CC(=O)NNC(C(=O)O)[N+](=O)[O-] >> CC(=N)[O-].N=CC(=O)O.O=[N+]=O  252 ± 9
CSCC(C)(O)SC >> CS.CSCC(C)=O  45 ± 2
CSCC(C)(O)SC >> CS/C=C(\C)SC.O  58 ± 2
CSCC(C)(O)SC >> C=C(CSC)SC.O  74 ± 2
CSCC(C)(O)SC >> CCC(=O)SC.CS  13 ± 2
CSCC(C)(O)SC >> C.CSCC(=O)SC  8 ± 2
FC1=C(Br)CC1 >> C=C(F)C(=C)Br  -34 ± 2
FC1=C(Br)CC1 >> F[C@H]1[C@@H]2C[C@]12Br  78 ± 2
FC1=C(Br)CC1 >> FC(Br)=C1CC1  61 ± 2
FC1=C(Br)CC1 >> FC1=C(Br)C=C1.[H][H]  316 ± 2
FC1=C(Br)CC1 >> FCC1=C(Br)C1  122 ± 2
C#C/C(=C/C)C(=C)ONCC >> C#C/C(=C/C)C(C)=O.CC=N  -148 ± 3
C#C/C(=C/C)C(=C)ONCC >> C#C/C(C=C)=C(/C)ONCC  -11 ± 3
N=COC(=O)Cl.NCOCNN >> N=CN(N)COCN.O=C(O)Cl  -56 ± 4
N=COC(=O)Cl.NCOCNN >> N=CO.NNCOCNC(=O)Cl  -66 ± 4
N=COC(=O)Cl.NCOCNN >> NCOCN(N)C(N)OC(=O)Cl  -81 ± 4
CN=C=C=C(F)/C=C\OC >> CN=C=C(C)/C(F)=C\C=O  -138 ± 3
CN=C=C=C(F)/C=C\OC >> C=N[C]/C=C(F)/C=C\OC  33 ± 3
CN=C=C=C(F)/C=C\OC >> C=NC#CC(F)/C=C\OC  26 ± 3
C=CO.O=C1C=CC(=O)C(Cl)=C1 >> O=CCC1(O)C=CC(=O)C=C1Cl  -83 ± 4
C=CO.O=C1C=CC(=O)C(Cl)=C1 >> O=CCC1(O)C=CC(=O)C(Cl)=C1  -76 ± 4
C=CO.O=C1C=CC(=O)C(Cl)=C1 >> O=CCC1CC(=O)C(Cl)=CC1=O  -124 ± 4
C=CO.O=C1C=CC(=O)C(Cl)=C1 >> O=CCC1(Cl)CC(=O)C=CC1=O  -125 ± 4
C=CO.O=C1C=CC(=O)C(Cl)=C1 >> O=C1C=CC2=C(Cl)[C@H]1C[C@@H](O)O2  119 ± 4
C=CO.O=C1C=CC(=O)C(Cl)=C1 >> O=C1C=CC2=C[C@]1(Cl)C[C@H](O)O2  128 ± 4
C=CO.O=C1C=CC(=O)C(Cl)=C1 >> C=COC1CC(=O)C=C(Cl)C1=O  -36 ± 4
C=CO.O=C1C=CC(=O)C(Cl)=C1 >> O=C1C(Cl)=CC2=C[C@H]1[C@@H](O)CO2  140 ± 4
CC#C/C(C)=C1/OC1C >> CC1=C=C(C)C(C)C1=O  -24 ± 2
CC#C/C(C)=C1/OC1C >> CC#CC1(C)C(C)=C1O  58 ± 2
O=C(O)C(CF)NCCO >> C=C(NCCO)C(=O)O.F  15 ± 3
O=C(O)C(CF)NCCO >> O=C(O)C([CH-]F)[NH2+]CCO  253 ± 3
O=C(O)C(CF)NCCO >> O=C=O.OCCNCCF  -20 ± 3
O=C(O)C(CF)NCCO >> OCCNC(CF)=C(O)O  92 ± 3
C=CC1=CC(=O)C=CC1=O.CCO >> C=CC1=CC(O)(OCC)C=CC1=O  -20 ± 2